Calculated barriers for different R in [R]CC(=O)SC with pyrrole (addition) (electronic energies, gas phase; relative to separate molecules; closed-shell steps only; lowest routes found; ±0.9 kcal/mol)

R = cyano: CSC(=O)CC#N.c1cc[nH]c1 → CSC(O)(CC#N)n1cccc1

| R | barrier (kcal/mol) | reaction energy (kcal/mol) |
|---|---|---|
| H | 51.9 | -0.8 |
| oxiranyl | 53.0 | -3.9 |
| acetamido | 53.1 | -3.1 |
| cyano | 53.7 | -1.9 |
| mercapto | 54.2 | -1.9 |
| 2-hydroxyethyl | 55.5 | 1.2 |